Computed reactions and barriers (gas phase, electronic energies; reactants and products apart; machine-learned potential)

C[C:2](=O)[O:1]CN.[BrH:3] → C[C:2](=O)[Br:3].NC[OH:1] (exchange): broken O1-C2, Br3-H4; formed O1-H4, C2-Br3; Ea = 112 ± 2 kJ/mol; ΔE = 52 ± 2 kJ/mol

* * *

NC[C:1]#[N:2].[BrH:3] → NC[C:1](=[NH:2])[Br:3] (addition): broken Br3-H4; formed C1-Br3, N2-H4; Ea = 118 ± 2 kJ/mol; ΔE = -32 ± 2 kJ/mol

N#[C:2][CH2:1]N.[BrH:3] → N#[CH:2].N[CH2:1][Br:3] (exchange): broken C1-C2, Br3-H4; formed C1-Br3, C2-H4; Ea = 175 ± 2 kJ/mol; ΔE = 16 ± 2 kJ/mol

N#C[CH2:1][NH2:2].[BrH:3] → N#C[CH2:1][Br:3].[NH3:2] (exchange): broken C1-N2, Br3-H4; formed C1-Br3, N2-H4; Ea = 220 ± 2 kJ/mol; ΔE = -4 ± 2 kJ/mol

NC[C:1]#[N:2].[BrH:3] → NC/[CH:1]=[N:2]\[Br:3] (addition): broken Br3-H4; formed C1-H4, N2-Br3; Ea = 304 ± 1 kJ/mol; ΔE = 71 ± 2 kJ/mol

* * *

[BrH:3].[CH3:1][NH2:2] → [BrH:3].[CH2:1]=[NH:2].[H:4][H:6] (loss of hydrogen): broken C1-H4, N2-H5, Br3-H6; formed H4-H6, H5-Br3; Ea = 176 ± 1 kJ/mol; ΔE = 139 ± 1 kJ/mol

* * *

NCC[c:1]1cccc[cH:2]1.[BrH:3] → NCC[C:1]1([Br:3])C=CC=C[CH2:2]1 (addition): broken Br3-H4; formed C1-Br3, C2-H4; Ea = 167 ± 3 kJ/mol; ΔE = 57 ± 3 kJ/mol

NCCc1cc[cH:2][cH:1]c1.[BrH:3] → NCCC1=C[CH:1]([Br:3])[CH2:2]C=C1 (addition): broken Br3-H4; formed C1-Br3, C2-H4; Ea = 171 ± 3 kJ/mol; ΔE = 46 ± 3 kJ/mol

NCCc1ccc[cH:1][cH:2]1.[BrH:3] → NCCC1=CC=C[CH:1]([Br:3])[CH2:2]1 (addition): broken Br3-H4; formed C1-Br3, C2-H4; Ea = 172 ± 3 kJ/mol; ΔE = 50 ± 3 kJ/mol

NCCc1ccc[cH:1][cH:2]1.[BrH:3] → NCCC1=CC=C[CH2:1][CH:2]1[Br:3] (addition): broken Br3-H4; formed C1-H4, C2-Br3; Ea = 175 ± 3 kJ/mol; ΔE = 51 ± 3 kJ/mol

NCC[c:1]1cc[cH:2]cc1.[BrH:3] → NCC[C@H:1]1C=C[C@H:2]([Br:3])C=C1 (addition): broken Br3-H4; formed C1-H4, C2-Br3; Ea = 176 ± 3 kJ/mol; ΔE = 65 ± 3 kJ/mol

NCCc1cc[cH:2][cH:1]c1.[BrH:3] → NCCC1=C[CH2:1][CH:2]([Br:3])C=C1 (addition): broken Br3-H4; formed C1-H4, C2-Br3; Ea = 182 ± 3 kJ/mol; ΔE = 47 ± 3 kJ/mol

* * *

C[c:2]1cc[c:1](CN)cc1.[BrH:3] → C[C@:2]1([Br:3])C=C[C@H:1](CN)C=C1 (addition): broken Br3-H4; formed C1-H4, C2-Br3; Ea = 145 ± 3 kJ/mol; ΔE = 55 ± 3 kJ/mol

C[c:1]1ccc(CN)c[cH:2]1.[BrH:3] → C[C:1]1([Br:3])C=CC(CN)=C[CH2:2]1 (addition): broken Br3-H4; formed C1-Br3, C2-H4; Ea = 160 ± 3 kJ/mol; ΔE = 43 ± 3 kJ/mol

Cc1cc[c:1](CN)[cH:2]c1.[BrH:3] → CC1=C[CH2:2][C:1](CN)([Br:3])C=C1 (addition): broken Br3-H4; formed C1-Br3, C2-H4; Ea = 163 ± 3 kJ/mol; ΔE = 39 ± 3 kJ/mol

Cc1cc[c:1](CN)[cH:2]c1.[BrH:3] → CC1=C[C@H:2]([Br:3])[C@@H:1](CN)C=C1 (addition): broken Br3-H4; formed C1-H4, C2-Br3; Ea = 166 ± 3 kJ/mol; ΔE = 46 ± 3 kJ/mol

* * *

C[P:3](C)[CH2:1][NH2:2].[ClH:4] → C[PH:3]C.[CH2:1]=[NH:2].[ClH:4] (fragmentation): broken C1-P3, N2-H5, Cl4-H6; formed P3-H6, H5-Cl4; Ea = 179 ± 2 kJ/mol; ΔE = 105 ± 2 kJ/mol

C[P:2](C)[CH2:1]N.[ClH:3] → C[PH:2]C.N[CH2:1][Cl:3] (exchange): broken C1-P2, Cl3-H4; formed C1-Cl3, P2-H4; Ea = 198 ± 2 kJ/mol; ΔE = 18 ± 2 kJ/mol

CP(C)[CH2:1]N.[ClH:2] → CP(C)[CH:1](N)[Cl:2].[H:3][H:4] (exchange): broken C1-H3, Cl2-H4; formed C1-Cl2, H3-H4; Ea = 206 ± 2 kJ/mol; ΔE = 49 ± 2 kJ/mol

C[P:2](C[NH2:1])[CH3:3].[ClH:4] → C[P:2]1C[NH:1]1.[CH4:3].[ClH:4] (loss of methane): broken N1-H5, P2-C3, Cl4-H6; formed N1-P2, C3-H6, H5-Cl4; Ea = 216 ± 2 kJ/mol; ΔE = 88 ± 2 kJ/mol